Isomers by computed energy, kcal/mol (gas phase, electronic energies; best shapes found; from a machine-learned potential, ±0.5 kcal/mol)

| isomer | energy |
|---|---|
| CCCC(C)C(=O)Cl | 0 |
| C[C@H]1C[C@@H](C)O[C@@H]1Cl | 6 |
| C[C@@H]1C[C@@H](Cl)[C@H](C)O1 | 8 |
| C=CC[C@H](C)[C@H](O)Cl | 20 |

| isomer | energy |
|---|---|
| C/C(O)=C/CC(=O)CO | 0 |
| C[C@]1(O)C=C[C@@H](CO)O1 | 2 |
| CC(=O)/C=C\C(O)CO | 6 |
| C/C(O)=C/C=C(\O)CO | 9 |
| CC(=O)C[C@H]1OC[C@H]1O | 14 |
| C/C(=C/C=C/O)OCO | 23 |
| CC(O)=C=CC(O)CO | 32 |